Calculated relative energies of isomers, kcal/mol (gas phase, no zero-point energy; best shapes found; from a machine-learned potential)

CC[C@H]1NB[C@H](C)[C@@H]1N < CCCC(=N)C(C)BN < CC/C=C(\N)C(C)BN < CC/C=C(N)/C(C)=[BH-]\[NH3+]
0.0, 0.3 ± 0.6, 4.0 ± 0.6, 40.9 ± 0.6

CCC(C)(O)C(=S)C=O < CC[C@]12COO[C@@]1(C)S2 < CCC1(C)OOCC1=S < C/C=C(\C)C(=S)COO
0.0, 53.1 ± 0.7, 53.7 ± 0.7, 68.1 ± 0.7

CC(=O)SCC(N)N=C(C)C < CSN(C=N)C(C)(C)C(C)=O < CC(=O)C(C)(C)NSCC=N < CC(=O)C(C)(C)N1SCC1N
0.0, 12.2 ± 0.8, 19.0 ± 0.8, 23.2 ± 0.8

O=C1CCC(F)=N1 < C/C=C(/F)N=C=O < OC1=NC(F)=CC1 < C=C/C(F)=N\C=O < CC=C=NC(=O)F < C=CC1(F)N=C1O
0.0, 11.2 ± 0.5, 12.3 ± 0.5, 23.1 ± 0.5, 26.2 ± 0.5, 55.2 ± 0.5

C[C@H]1N(C)S[C@H](C=O)N1C < C=NC(C)N(C)S/C=C\O < C=CN(C)C(C=O)SNC < CC(/N=C/C=O)[N+](C)(C)[S-]
0.0, 12.7 ± 0.7, 15.1 ± 0.7, 18.6 ± 0.7

C/C=C1\CN(O)CC1CN < C/C=C(\C)C(CN)CN=O < C/C=C(\CN=O)C(C)CN
0.0, 15.3 ± 0.7, 17.1 ± 0.7

CCCC(C)(O)C=O < CCCC(=O)COC < CCC/C(O)=C\OC < COCC1(O)CCC1
0.0, 11.0 ± 0.3, 22.4 ± 0.3, 24.2 ± 0.3

C=C1CNCCC1(Cl)/N=C\F < C[C@]12CN1CC[C@]2(Cl)/N=C\F < C=C(C)C(Cl)(CC=N)/N=C\F < C=NCC(=C)C(C)(Cl)/N=C\F < C=CC(Cl)(CCN=C)/N=C\F < C#CCNCC/C(Cl)=N\CF
0.0, 8.7 ± 0.8, 9.9 ± 0.8, 17.6 ± 0.8, 20.2 ± 0.8, 35.5 ± 0.8

C=C(F)OC(=O)CCN < NCCC(=O)C(=O)CF < NCCC1(F)OCC1=O < C=C(OF)C(=O)CCN
0.0, 2.4 ± 0.6, 13.6 ± 0.6, 85.3 ± 0.6

C[C@]1(O)CCCC[C@@H]1F < C[C@H]1[C@@H](O)CCC[C@@H]1F < CCCCC(F)C(C)=O < CC(=O)CCCCCF
0.0, 2.5 ± 0.6, 10.7 ± 0.6, 11.7 ± 0.6